[R]CC(OC)OC: computed barriers against R (gas phase, no zero-point energy; products apart; closed-shell steps only; lowest routes found; machine-learned potential, ±0.4 kcal/mol)

R = propynyl: CC#CCC(OC)OC → CC#CCC=O.COC

barrier relative to R = H, reaction energy (kcal/mol)
cyano: -4.0, 15.1
hydroxy: -3.1, 11.3
mercapto: -2.1, 12.6
cyclobutyl: -1.7, 11.0
dimethylphosphino: -1.1, 10.2
allyl: -1.0, 11.1
trimethylsilyl: -1.0, 9.1
methoxymethyl: -0.8, 12.2
propynyl: 0.0, 12.4
H: 0.0, 12.5
fluoro: 0.4, 13.7
trifluoromethoxy: 1.5, 14.4
(R = H: 77.7 kcal/mol)